Calculated reactions (gas phase, no zero-point energy; relative to the pair in contact; closed-shell steps only; machine-learned potential, ±0.9 kcal/mol)

reaction, barrier (kcal/mol)
C=[N+]([O-])[O-].Cc1ccc(/C=C/CCl)cc1 >> Cc1ccc(/C=C/CC[N+](=O)[O-])cc1.[Cl-]  14
C=[N+]([O-])[O-].Cc1ccc(/C=C/CCl)cc1 >> C=CC(C[N+](=O)[O-])c1ccc(C)cc1.[Cl-]  18
C=[N+]([O-])[O-].Cc1ccc(/C=C/CCl)cc1 >> C[N+](=O)[O-].Cc1ccc(/[C-]=C/CCl)cc1  32
COc1ccc(CN=C=[N-])cc1.F >> C=N[C-]=N.COc1ccc(F)cc1  91
COc1ccc(CN=C=[N-])cc1.F >> COC1=C/C(=C/CN=C=[N-])C=C1.F  134
C=C1C=CC(=[O+]C)C=C1.C=O >> C=C1C=C[C@]2(OC)OC[C@@H]2[CH+]1  50
C=C1C=CC(=[O+]C)C=C1.C=O >> C=C1C=C/C(=[O+]/C)C(C=O)C1  51